Computed activation energies (electronic energies, gas phase; relative to separate molecules; ±3 kJ/mol)

Reactant: N#CCP.O/C=C(\Cl)CO
Product: N=C(CP)C(Cl)(C=O)CO
Barrier: 125 kJ/mol

Reactant: N#CCP.O/C=C(\Cl)CO
Product: O/C=C(\Cl)C(O)/N=C/CP
Barrier: 182 kJ/mol

Reactant: N#CCP.O/C=C(\Cl)CO
Product: O=CC(Cl)(CO)/N=C/CP
Barrier: 189 kJ/mol

Reactant: N#CCP.O/C=C(\Cl)CO
Product: N#CCP[C@@H](O)[C@H](Cl)CO
Barrier: 197 kJ/mol

Reactant: N#CCP.O/C=C(\Cl)CO
Product: N#CCP.O=CC(Cl)CO
Barrier: 221 kJ/mol

Reactant: N#CCP.O/C=C(\Cl)CO
Product: N=C(CP)OC/C(Cl)=C/O
Barrier: 237 kJ/mol

Reactant: N#CCP.O/C=C(\Cl)CO
Product: N#CCPC(Cl)(CO)CO
Barrier: 312 kJ/mol